Easiest reactions found, calculated (gas phase, electronic energies; products apart; closed-shell steps only; machine-learned potential)

**CC1=C[C@@H](C)[Si@@H](C)[SiH2]C1**
  C[C@@H]1C[C@]2(C)C[SiH2][Si@]12C   ΔE = 75 ± 3 kJ/mol   activation energy 280 ± 9 kJ/mol

---

**CC/C(OC)=C(/F)NO**
  CCC(O)(OC)C(=N)F   ΔE = -231 ± 3 kJ/mol   activation energy 127 ± 3 kJ/mol  ([1,3] shift of a group)
  C/C=C(\OC)C(=N)F.O   ΔE = -151 ± 3 kJ/mol   activation energy 136 ± 9 kJ/mol  (loss of water)
  CCC1(OC)N=C1F.O   ΔE = -36 ± 3 kJ/mol   activation energy 139 ± 9 kJ/mol  (loss of water)
  CCC(OC)/C(F)=N/O   ΔE = -61 ± 3 kJ/mol   activation energy 224 ± 3 kJ/mol  ([1,3] hydrogen shift)
  CCC(=C=NO)OC.F   ΔE = 55 ± 3 kJ/mol   activation energy 230 ± 3 kJ/mol  (loss of hydrogen fluoride)
  CCC(OC)/C(F)=[NH+]/[O-]   ΔE = 4 ± 3 kJ/mol   activation energy 277 ± 3 kJ/mol  ([1,4] hydrogen shift)

---

**C=CCC(O)C(=O)SN**
  C=CC[C@@H]1O[C@]1(O)SN   ΔE = 112 ± 3 kJ/mol   activation energy 225 ± 3 kJ/mol
  C=C/C=C/C(=O)SN.O   ΔE = 29 ± 3 kJ/mol   activation energy 285 ± 3 kJ/mol  (loss of water)
  C[C@@H]1C[C@@]1(O)C(=O)SN   ΔE = 7 ± 3 kJ/mol   activation energy 293 ± 9 kJ/mol
  O=C1SNCCCC1O   ΔE = -46 ± 3 kJ/mol   activation energy 312 ± 3 kJ/mol
  C=CC.NSC(=O)C=O   ΔE = 83 ± 3 kJ/mol   activation energy 383 ± 3 kJ/mol  (loss of propene)